Loss of hydrogen bromide, calculated (electronic energies, gas phase; products apart; closed-shell steps only; from a machine-learned potential)

reaction energy, barrier in kcal/mol
C=C1CCC(=C=NBr)OC1C | Br.C=C1CC=C(C#N)OC1C | -29.6 ± 0.8 | 14.4 ± 2.1
C[C@@]1(O)C[C@@H](Br)O1 | Br.C=C(O)CC=O | 11.2 ± 0.5 | 31.4 ± 0.5
CCC(C)(Br)C(C)=S | Br.C/C=C(/C)C(C)=S | 19.4 ± 0.6 | 44.0 ± 0.6
CCO[C@@](C)(Cl)[C@@](C)(Cl)Br | Br.C=C(Cl)C(C)(Cl)OCC | 19.1 ± 0.7 | 56.5 ± 0.7
CCP(Br)C(CCl)=C(C)C | Br.C=C(C)/C(CCl)=P/CC | 43.0 ± 0.7 | 56.9 ± 0.7
CCP(Br)C(CCl)=C(C)C | Br.C/C=P\C(CCl)=C(C)C | 41.7 ± 0.7 | 62.6 ± 0.7